Computed reactions and their energies (gas phase, electronic energies; products apart; machine-learned potential, ±0.6 kcal/mol)

# C/C=C\C(N)(O)OCC
1. C/C=C\C(=O)OCC.N; energy change -7.8 kcal/mol
2. C/C=C\C(=N)OCC.O; energy change 4.5 kcal/mol